Calculated reaction path (gas phase, no zero-point energy; machine-learned potential, ±3 kJ/mol)

CN[C@H](C)O[C@](C)(O)Cl → C/C=[NH+]/C.CC(=O)O.[Cl-]

21
reactant, positions in Å
C 0.1 -1.1 -2.3
N 0.5 -0.2 -1.3
C -0.7 0.1 -0.4
C -1.6 1.2 -0.9
O -0.2 0.6 0.8
C 0.7 -0.2 1.6
C 0.8 0.5 3.0
O 1.9 -0.4 1.0
Cl -0.2 -1.8 1.9
H -0.7 -0.8 -2.9
H -0.1 -2.1 -1.8
H 1.0 -1.3 -3.0
H 0.8 0.7 -1.7
H -1.2 -0.8 -0.2
H -2.0 0.9 -1.9
H -1.1 2.1 -1.0
H -2.4 1.3 -0.2
H 1.5 -0.2 3.5
H -0.1 0.5 3.5
H 1.3 1.4 2.8
H 1.7 -0.5 0.1

21
transition state, 82 kJ/mol above the reactant
C 0.5 -1.4 -1.9
N 0.0 -0.0 -1.6
C -0.9 0.3 -0.7
C -1.6 1.6 -1.0
O -0.2 0.8 0.9
C 0.7 0.1 1.4
C 0.8 0.1 2.9
O 1.8 -0.3 0.8
Cl -0.5 -2.1 1.3
H -0.0 -1.8 -2.8
H 0.2 -2.0 -1.0
H 1.5 -1.4 -2.0
H 0.3 0.7 -2.3
H -1.3 -0.5 -0.2
H -2.4 1.4 -1.7
H -1.0 2.4 -1.3
H -2.1 1.9 -0.0
H 1.4 -0.8 3.2
H -0.2 0.1 3.3
H 1.3 1.0 3.2
H 1.7 -0.1 -0.1

21
product, 18 kJ/mol relative to the reactant
C 0.5 -1.4 -2.1
N -0.4 -0.2 -2.0
C -1.1 -0.0 -0.9
C -2.0 1.1 -0.7
O 1.0 1.0 0.5
C 1.3 0.6 1.5
C 0.5 0.4 2.7
O 2.6 0.3 1.7
Cl -0.3 -2.5 1.0
H 0.2 -2.0 -3.0
H 0.5 -2.0 -1.2
H 1.5 -1.0 -2.3
H -0.5 0.4 -2.7
H -1.0 -0.8 -0.1
H -3.0 0.8 -0.5
H -2.0 1.8 -1.6
H -1.6 1.7 0.1
H 0.1 -0.6 2.6
H -0.3 1.1 2.8
H 1.1 0.5 3.6
H 3.1 0.4 0.9

Bond lengths, start to saddle to product (Å; atoms in order): C3–O5 1.42, 1.80, 2.68; C6–Cl9 1.87, 2.53, 3.55


C=C(N(C)O)C(F)(Cl)SC → C/N=C(/CO)C(F)(Cl)SC ([1,3] shift of a group)

19
reactant, positions in Å
C -1.5 0.4 -0.8
C -0.4 0.4 -0.1
N -0.5 1.0 1.2
C 0.6 2.0 1.6
O -0.5 -0.0 2.2
C 0.9 0.0 -0.7
F 1.7 1.1 -0.9
Cl 1.9 -0.9 0.5
S 0.8 -0.9 -2.2
C 0.2 -2.5 -1.7
H -1.6 -0.0 -1.8
H -2.4 0.8 -0.3
H 1.5 1.5 1.7
H 0.6 2.7 0.8
H 0.3 2.4 2.6
H -1.4 0.0 2.6
H 0.9 -3.0 -1.1
H 0.0 -3.0 -2.6
H -0.8 -2.3 -1.2

19
transition state, 197 kJ/mol above the reactant
C -1.6 0.0 -0.5
C -0.4 0.7 -0.1
N -0.6 1.6 0.8
C 0.6 2.2 1.5
O -1.4 -0.2 1.9
C 0.9 0.2 -0.7
F 1.7 1.3 -0.9
Cl 1.7 -0.8 0.6
S 0.8 -0.7 -2.3
C 0.5 -2.4 -1.8
H -1.7 -0.8 -1.2
H -2.5 0.5 -0.1
H 1.4 1.5 1.6
H 0.9 3.0 0.9
H 0.3 2.6 2.4
H -1.6 -0.5 2.8
H 1.4 -2.8 -1.3
H 0.3 -2.9 -2.7
H -0.4 -2.5 -1.1

19
product, -140 kJ/mol relative to the reactant
C -1.6 -0.1 -0.0
C -0.3 0.7 0.2
N -0.4 1.7 0.9
C 0.7 2.6 1.3
O -1.6 -1.3 0.7
C 1.0 0.2 -0.4
F 1.7 1.3 -0.8
Cl 1.9 -0.7 0.9
S 0.8 -0.8 -1.9
C 0.5 -2.5 -1.4
H -1.7 -0.3 -1.1
H -2.4 0.6 0.3
H 1.6 2.0 1.5
H 0.9 3.3 0.6
H 0.4 3.1 2.2
H -2.5 -1.6 0.8
H 1.4 -2.9 -0.9
H 0.3 -3.0 -2.3
H -0.3 -2.5 -0.7

Changing bonds at start, saddle and product (Å; atoms numbered as listed): N3–O5 1.44, 2.23, 3.23; C1–O5 3.20, 2.39, 1.43


CC(F)C1=CCN=N1 → CC(F)C1=NN=CC1 ([1,5] hydrogen shift)

15
reactant, positions in Å
C 0.2 -2.1 -0.6
C -0.5 -0.8 -1.0
F 0.1 -0.4 -2.2
C -0.3 0.2 -0.0
C 0.3 1.4 -0.1
C 0.1 2.0 1.3
N -0.6 1.0 2.1
N -0.8 0.0 1.3
H 1.3 -1.9 -0.5
H 0.0 -2.9 -1.4
H -0.2 -2.5 0.3
H -1.5 -1.0 -1.2
H 0.7 1.9 -0.9
H 1.0 2.3 1.8
H -0.5 2.9 1.3

15
transition state, 110 kJ/mol above the reactant
C 0.0 -2.1 -0.7
C -0.6 -0.7 -1.0
F -0.1 -0.2 -2.1
C -0.2 0.2 0.1
C 0.4 1.4 0.1
C 0.4 1.9 1.5
N -0.2 1.0 2.2
N -0.6 -0.0 1.4
H 1.1 -2.1 -0.7
H -0.3 -2.8 -1.6
H -0.4 -2.5 0.2
H -1.7 -0.8 -1.1
H 0.9 1.9 -0.8
H 0.9 2.7 1.9
H -0.4 2.3 0.6

15
product, -20 kJ/mol relative to the reactant
C -0.2 -2.1 -0.8
C -0.6 -0.7 -0.9
F -0.1 -0.1 -2.1
C -0.2 0.2 0.2
C 0.3 1.6 0.1
C 0.5 1.9 1.6
N 0.1 0.9 2.3
N -0.3 -0.2 1.5
H 0.9 -2.2 -0.8
H -0.6 -2.7 -1.6
H -0.5 -2.5 0.2
H -1.7 -0.6 -1.0
H 1.2 1.7 -0.4
H 0.8 2.8 2.0
H -0.4 2.3 -0.4

Bond lengths, start to saddle to product (Å; atoms in order): C6–H15 1.09, 1.26, 2.17; C5–H15 2.17, 1.35, 1.09